Lowest calculated barriers found (gas phase, no zero-point energy; reactants and products apart; closed-shell steps only; machine-learned potential)

reaction, barrier, reaction energy (kcal/mol)
C=CC(NO)C(=C)C>>C=C(C)/C=C/C.N=O,50 ± 1,23 ± 1
C=CC(NO)C(=C)C>>C=CC(=N)C(=C)C.O,60 ± 1,-31 ± 1
C=CC(NO)C(=C)C>>C[C@@]12CC[C@@H]1[C@@H]2NO,61 ± 1,10 ± 1
C=CC(NO)C(=C)C>>C=CC1NOC1(C)C,66 ± 1,4 ± 1
C=CC(NO)C(=C)C>>C=C1CCCC1NO,68 ± 2,-17 ± 1
C=CC(NO)C(=C)C>>C=C[C@@H]1NOC[C@@H]1C,75 ± 1,-7 ± 1
CN(/C=C\[O-])[S+]=O.O=c1[nH]occ1O>>CN(SO)C(C=O)n1occ(O)c1=O,21 ± 1,-23 ± 1
NC1=CCOCN1>>C=CC(=N)N.C=O,37 ± 1,20 ± 1
NC1=CCOCN1>>[NH-]C1=CCOC[NH2+]1,56 ± 1,43 ± 1
NC1=CCOCN1>>[NH3+]C1=CCOC[N-]1,58 ± 1,47 ± 1
NC1=CCOCN1>>N=C1CCOCN1,60 ± 1,-5 ± 1
NC1=CCOCN1>>C=N/C(N)=C\CO,63 ± 1,15 ± 1
NC1=CCOCN1>>NC1=NCOC=C1.[H][H],68 ± 1,21 ± 1
NC1=CCOCN1>>NC1=NCOCC1,77 ± 1,-9 ± 1